Calculated reaction path (gas phase, electronic energies; from a machine-learned potential, ±0.02 eV)

COCC(N)C=O → COCC(O)C=N

16
reactant, positions in Å
C -0.815 2.319 0.752
O -0.519 0.951 0.922
C 0.256 0.452 -0.139
C 0.546 -1.028 0.110
N 1.418 -1.614 -0.884
C -0.771 -1.768 0.148
O -1.108 -2.551 -0.708
H -1.397 2.634 1.611
H -1.395 2.486 -0.161
H 0.101 2.915 0.698
H -0.268 0.569 -1.097
H 1.208 0.995 -0.207
H 0.984 -1.106 1.110
H 0.860 -2.066 -1.597
H 2.011 -0.923 -1.320
H -1.426 -1.529 0.997

16
transition state, 1.93 eV above the reactant
C -0.901 2.399 0.637
O -0.305 1.124 0.804
C -0.260 0.394 -0.381
C 0.708 -1.305 0.439
N 1.740 -1.784 -0.228
C -0.563 -1.429 -0.224
O -0.603 -1.988 -1.359
H -0.964 2.855 1.619
H -1.903 2.305 0.212
H -0.295 3.030 -0.018
H -1.160 0.521 -0.983
H 0.632 0.571 -0.987
H 0.835 -0.838 1.402
H 1.475 -2.210 -1.115
H 2.691 -1.554 -0.014
H -1.440 -1.353 0.433

16
product, +0.05 eV relative to the reactant
C -1.017 2.385 0.560
O -0.638 1.040 0.745
C -0.518 0.365 -0.486
C 1.085 -1.240 0.536
N 1.999 -1.960 0.025
C -0.214 -1.098 -0.205
O -0.184 -1.796 -1.419
H -1.030 2.858 1.538
H -2.011 2.453 0.110
H -0.305 2.910 -0.084
H -1.447 0.425 -1.061
H 0.287 0.797 -1.093
H 1.174 -0.703 1.478
H 0.682 -2.228 -1.451
H 2.832 -1.981 0.603
H -1.010 -1.489 0.440

Changing bonds at start, saddle and product (Å; atoms numbered as listed): C3-C4 1.53, 2.12, 2.49; N5-H14 1.01, 1.02, 2.00; C3-C6 2.46, 1.86, 1.52; O7-H14 2.21, 2.10, 0.97